Computed reactions, easiest found (gas phase, no zero-point energy; closed-shell steps only)

**C=C1C[C@@H]2C[C@H](C)C[C@H]1C2=O**
1. C=C(C)[C@H]1C[C@@H](C)C=CC1=O; energy change 5 ± 1 kcal/mol   Ea = 72 ± 2 kcal/mol
2. C#C[C@H]1C[C@@H](C)C[C@@H](C)C1=O; energy change 22 ± 1 kcal/mol   Ea = 114 ± 1 kcal/mol